Calculated reactions, lowest barriers found (gas phase, no zero-point energy; relative to separate molecules; products apart, ions in contact; closed-shell steps only; ±0.03 eV)

COC1(C)OCC1=N
- C=C(OC)C(=N)CO: barrier 2.33 eV, reaction energy -0.48 eV
- C=C1OCC1=N.CO: barrier 2.93 eV, reaction energy 0.93 eV  (loss of methanol)
- COCC(=N)C(C)=O: barrier 3.14 eV, reaction energy -0.84 eV
- C=C=N.COC(C)=O: barrier 3.20 eV, reaction energy -0.35 eV  (retro-[2+2] cycloaddition)
- COC(C)OCC#N: barrier 3.66 eV, reaction energy -0.70 eV
- COC(C)(C#N)OC: barrier 3.72 eV, reaction energy -0.60 eV

* * *

CCC(N)(CS)OCNC
- CC/C(N)=C/S.CNCO: barrier 2.30 eV, reaction energy 0.59 eV
- CCC(=N)CS.CNCO: barrier 2.30 eV, reaction energy 0.61 eV
- CCC([NH3+])([CH-]S)OCNC: barrier 2.97 eV, reaction energy 2.21 eV  ([1,3] hydrogen shift)
- C=S.CCC(N)OCNC: barrier 3.35 eV, reaction energy 1.27 eV
- CCC(=N)OCNC.CS: barrier 3.71 eV, reaction energy 0.51 eV  (loss of methanethiol)

* * *

CO/N=C(/C)F.O=C1SC1(O)F
- CO/[NH+]=C(/C)F.O=C(F)C(=O)[S-]: barrier -0.12 eV, reaction energy -0.60 eV

* * *

C1CC12OP2.CC1(O)BOC1
- CC(O)(BO)CP1OC12CC2: barrier 2.72 eV, reaction energy -2.09 eV

* * *

CSC1(C)CNON=N1
- C/[S+]=C(/C)CN[O-].N#N: barrier 0.44 eV, reaction energy -1.32 eV  (retro-[4+2] cycloaddition)
- C=N.CS/C(C)=N\N=O: barrier 1.67 eV, reaction energy 0.08 eV  (retro-[4+2] cycloaddition)
- C=S.CC1=NNONC1: barrier 2.05 eV, reaction energy 1.30 eV
- CSC1(C)C[N-]O[NH+]=N1: barrier 2.74 eV, reaction energy 2.38 eV  (hydrogen shift)
- CSC(C)(C=N)NN=O: barrier 2.76 eV, reaction energy -1.31 eV

* * *

C=C([C@H](N)OC)P(C)[C@H](C)S
- C=C(C(N)OC)[PH]1(C)SC1C: barrier 1.51 eV, reaction energy 0.84 eV
- C/C(=C\N)P(C)C(C)S.C=O: barrier 1.89 eV, reaction energy 0.33 eV  (loss of formaldehyde)
- C=C(C=N)P(C)C(C)S.CO: barrier 2.43 eV, reaction energy 0.66 eV  (loss of methanol)
- C=C([C@H](C)P(C)S)[C@H](N)OC: barrier 2.98 eV, reaction energy -0.58 eV
- C=C(C(N)OC)P(S)C(C)C: barrier 3.15 eV, reaction energy -0.53 eV